Calculated barriers (electronic energies, gas phase; closed-shell steps only; from a machine-learned potential)

reactant: CN1CNC(S)C1
product: CN1C[NH2+]C([S-])C1
barrier: 1.26 ± 0.02 eV

reactant: CN1CNC(S)C1
product: CN1CC=NC1.S
barrier: 1.83 ± 0.02 eV

reactant: CN1CNC(S)C1
product: CN1C=CNC1.S
barrier: 2.40 ± 0.02 eV

reactant: CN1CNC(S)C1
product: C=NC(S)CNC
barrier: 2.59 ± 0.02 eV

reactant: CN1CNC(S)C1
product: C[NH+]1CN[C-](S)C1
barrier: 3.30 ± 0.02 eV

reactant: FC1=C[C@@H](CBr)[C@@H](F)C1
product: F.FC1=CC(CBr)C=C1
barrier: 2.60 ± 0.03 eV

reactant: FC1=C[C@@H](CBr)[C@@H](F)C1
product: CBr.FC1=CC(F)C=C1
barrier: 3.33 ± 0.03 eV

reactant: CC1(C(=S)CN)CCCC1
product: CC1(C2(S)CN2)CCCC1
barrier: 1.93 ± 0.03 eV

reactant: CC1(C(=S)CN)CCCC1
product: C=C1CCCC1.NCC=S
barrier: 3.04 ± 0.09 eV

reactant: CC1(C(=S)CN)CCCC1
product: C=N.CC1(C=S)CCCC1
barrier: 3.11 ± 0.09 eV

reactant: O=CC12[CH-][S+]1O2
product: O=CC(=O)C=S
barrier: 1.22 ± 0.09 eV

reactant: O=CC12[CH-][S+]1O2
product: O=C=C(O)C=S
barrier: 2.36 ± 0.05 eV

reactant: O=CC12[CH-][S+]1O2
product: O=c1ccso1
barrier: 2.44 ± 0.02 eV

reactant: O=CC12[CH-][S+]1O2
product: S=CC1=COO1
barrier: 2.72 ± 0.03 eV

reactant: C=CCP(C)SCC
product: C=CC.C=PSCC
barrier: 1.96 ± 0.02 eV

reactant: C=CCP(C)SCC
product: C[C@@H]1CP(C)S[C@H]1C
barrier: 3.96 ± 0.03 eV

reactant: C=CCP(C)SCC
product: CCSP1CC(C)C1
barrier: 4.09 ± 0.02 eV

reactant: C=C[C@@H](N)B(N=C)[C@H](C)Cl
product: CC(Cl)/B=N\CC/C=C/N
barrier: 1.07 ± 0.03 eV

reactant: C=C[C@@H](N)B(N=C)[C@H](C)Cl
product: C=CB(N=C)C(N)C=C.Cl
barrier: 2.02 ± 0.03 eV

reactant: C=C[C@@H](N)B(N=C)[C@H](C)Cl
product: C=CC(N)BN=C.C=CCl
barrier: 2.41 ± 0.03 eV

reactant: C=C[C@@H](N)B(N=C)[C@H](C)Cl
product: C=C.C=NB(C=N)C(C)Cl
barrier: 4.58 ± 0.03 eV